Calculated relative energies of isomers, kcal/mol (gas phase, electronic energies; best shapes found; ±0.5 kcal/mol)

CCC(=O)SC(C)CC(=N)N  0
CCC(=O)N/C(N)=C/C(C)S  4
CCC(=O)[C@@H](C(=N)N)[C@H](C)S  4

O=C(S)Br  0
O=CSBr  7
OC(=S)Br  9